Lowest calculated barriers found (gas phase, no zero-point energy; relative to the pair in contact; products in contact; from a machine-learned potential)

reaction, barrier, reaction energy (kcal/mol)
CC#CC1=CCC1.[CH2-]C#N>>C[C-]=C=C1CCC1CC#N  8.6 ± 0.7  -11.6 ± 0.7
CC#CC1=CCC1.[CH2-]C#N>>C/C(=[C-]/C1=CCC1)CC#N  9.6 ± 0.7  -16.1 ± 0.7
CC#CC1=CCC1.[CH2-]C#N>>C/[C-]=C(\CC#N)C1=CCC1  14.3 ± 0.7  -10.0 ± 0.7
CC#CC1=CCC1.[CH2-]C#N>>CC#N.C[C-]=C=C1C=CC1  18.2 ± 0.7  +4.2 ± 0.7
CC#CC1=CCC1.[CH2-]C#N>>CC#CC1=CC[CH-]1.CC#N  21.4 ± 0.7  +15.1 ± 0.7
CC#CC1=CCC1.[CH2-]C#N>>[CH2-]/C(C#CC)=C\CCC#N  39.2 ± 0.8  -20.9 ± 0.7
CC(=O)C1=CCC1.C[S-]>>C=C([O-])C1=CCC1.CS  13.6 ± 0.6  +10.4 ± 0.6
CC(=O)C1=CCC1.C[S-]>>C/C([O-])=C1/C=CC1.CS  18.7 ± 0.6  +12.0 ± 0.6
CC(=O)C1=CCC1.C[S-]>>[CH2-]SC1(C(C)=O)CCC1  22.6 ± 0.6  +10.2 ± 0.6
CC(=O)C1=CCC1.C[S-]>>CS/C(=C(\C)[O-])C1CC1  59.5 ± 2.1  -9.3 ± 0.6